[1,3] hydrogen shift, calculated (electronic energies, gas phase; closed-shell steps only; ±0.6 kcal/mol)

barrier in kcal/mol
C=NCC(=O)S | C=NCC(O)=S | 33
NC(=O)CSSCc1ccc(Cl)cc1 | N=C(O)CSSCc1ccc(Cl)cc1 | 47
NC(=O)CSSCF | N=C(O)CSSCF | 48
CNC(=O)C(C)S | C/N=C(/O)C(C)S | 49
NC(=O)CSSCc1cccs1 | N=C(O)CSSCc1cccs1 | 50
CSSCS(C)=O | [CH2-][S+](O)CSSC | 51
CS(=O)CSSCC(=O)O | [CH2-][S+](O)CSSCC(=O)O | 54
C=C(NC)N(N)COC | C/N=C(/C)N(N)COC | 55
CC/C(CCl)=C(\C)O | CCC(CCl)C(C)=O | 59
S=C1CP2CCN1O2 | SC1=CP2CCN1O2 | 59
CSSC[N+](=O)[O-] | CSS/C=[N+](\[O-])O | 62
CSSCC(C)=O | CSS/C=C(\C)O | 63
O=[N+]([O-])CSSCO | [O-]/[N+](O)=C/SSCO | 64
O=CCSSCC(F)F | O/C=C\SSCC(F)F | 66
CS(=O)(=O)CSSCc1ccco1 | C=S(=O)(O)CSSCc1ccco1 | 67
CC(=O)CSSCS(C)(=O)=O | C=S(=O)(O)CSSCC(C)=O | 68
C=C1[C@@H](C)CCC[Si@H]1N | C=C1[C@@H](C)CC[CH-][Si@H]1[NH3+] | 69
O=C(O)CCSSCC(=O)O | O=C(O)CCSSC=C(O)O | 70
CC(C)(C)CSSCC(=O)O | CC(C)(C)CSSC=C(O)O | 71
C=C=C(CS)NCC=O | C=C=C(CS)N/C=C/O | 72
CC(=O)[C@@H]1NCC[C@@H]1C | C/C(O)=C1\NCCC1C | 72
C[C@@H](C1=CC1)[C@H](N)CO | C[C@@H](C1=CC1)[C@H]([NH3+])[CH-]O | 72
N#CCC(=O)CON | N#CC/C(O)=C\ON | 73
C[C@@H]1N=C([C@@H](C)Br)S1 | C/C(Br)=C1\NC(C)S1 | 73
CN[C@@H]1C=C=C(C)[C@H](O)N1 | C[NH2+][C@@H]1C#C[C-](C)[C@H](O)N1 | 77